Computed reactant, transition state and product (gas phase, electronic energies; ±0.5 kcal/mol)

C[C@H]1C=CO[C@@H](O)C=C1 → C[C@H]1[C@H](C=O)[C@@H]1/C=C/O ([3,3] sigmatropic shift)

Start (Å)
C -1.707 -1.121 -1.540
C -0.724 -0.727 -0.439
C 0.669 -0.630 -1.023
C 1.730 0.085 -0.630
O 1.890 0.872 0.468
C 0.921 0.690 1.505
O 1.367 1.398 2.608
C -0.417 1.217 1.106
C -1.159 0.562 0.216
H -1.724 -0.361 -2.321
H -1.420 -2.069 -1.993
H -2.714 -1.224 -1.138
H -0.746 -1.523 0.314
H 0.836 -1.200 -1.929
H 2.632 0.084 -1.225
H 0.879 -0.388 1.702
H 2.239 1.071 2.836
H -0.727 2.152 1.550
H -2.121 0.967 -0.079

Saddle point (Å), 25 kcal/mol above the start
C -1.949 -0.545 -1.545
C -0.939 -0.151 -0.490
C -0.645 -1.211 0.528
C 0.017 -0.901 1.700
O 0.319 0.291 2.050
C 1.255 1.447 0.643
O 2.305 1.985 1.276
C 1.509 0.539 -0.381
C 0.483 -0.195 -0.928
H -2.935 -0.667 -1.101
H -2.012 0.210 -2.329
H -1.668 -1.492 -2.009
H -1.205 0.789 -0.009
H -0.808 -2.247 0.263
H 0.369 -1.727 2.326
H 0.324 1.985 0.702
H 1.988 2.527 2.002
H 2.538 0.261 -0.566
H 0.722 -0.961 -1.656

Product (Å), 7 kcal/mol from the start
C -1.994 -0.458 -1.497
C -1.000 -0.141 -0.414
C -0.405 -1.269 0.383
C -0.153 -1.071 1.818
O -0.226 -0.000 2.382
C 1.429 1.587 0.439
O 2.525 2.325 0.782
C 1.559 0.432 -0.208
C 0.440 -0.433 -0.629
H -2.991 -0.607 -1.083
H -2.045 0.348 -2.228
H -1.709 -1.369 -2.024
H -1.217 0.727 0.194
H -0.612 -2.286 0.077
H 0.140 -1.974 2.380
H 0.470 1.993 0.728
H 2.247 3.059 1.328
H 2.560 0.085 -0.432
H 0.646 -1.009 -1.521

Bond lengths, start to saddle to product (Å; atoms in order): O5–C6 1.43, 2.05, 3.01; C3–C9 2.51, 2.10, 1.56


N[C@@H]1OC(=S)[C@@H]2C(O)=C21 → N/C=C1C=C/1O.O=C=S (retro-[4+2] cycloaddition)

Start (Å)
N -1.223 1.083 1.389
C -1.169 0.276 0.236
O -0.735 -1.137 0.568
C 0.156 -1.658 -0.289
S 0.631 -3.207 -0.247
C 0.559 -0.610 -1.294
C 1.167 0.595 -0.748
O 2.336 1.062 -0.342
C -0.144 0.655 -0.754
H -0.335 1.099 1.871
H -1.935 0.767 2.030
H -2.164 0.159 -0.183
H 0.591 -0.901 -2.335
H 2.189 1.849 0.194

Saddle point (Å), 14 kcal/mol above the start
N -1.298 1.792 1.208
C -1.280 0.839 0.213
O -0.629 -2.072 0.720
C 0.195 -2.314 -0.106
S 1.207 -3.459 -0.694
C 0.405 -0.787 -1.165
C 1.171 0.171 -0.550
O 2.403 0.584 -0.381
C -0.173 0.375 -0.398
H -0.463 1.876 1.761
H -2.134 1.812 1.765
H -2.247 0.505 -0.132
H 0.346 -1.103 -2.194
H 2.416 1.339 0.217

Product (Å), -9 kcal/mol from the start
N -1.707 1.136 0.793
C -1.444 0.478 -0.446
O 0.847 -0.544 2.235
C 0.681 -1.567 1.707
S 0.447 -2.920 0.980
C 0.634 -0.220 -2.036
C 1.199 0.208 -0.932
O 2.335 0.453 -0.287
C -0.235 0.229 -0.938
H -0.894 1.156 1.391
H -2.454 0.683 1.301
H -2.314 0.293 -1.057
H 0.704 -0.577 -3.044
H 2.121 0.754 0.600

Bond lengths, start to saddle to product (Å; atoms in order): C2–O3 1.51, 3.03, 3.67; C4–C6 1.51, 1.87, 3.98